Computed activation energies (gas phase, electronic energies; closed-shell steps only; ±0.6 kcal/mol)

O=C=C(Cl)SC1CC1=O
* O=C(OC1=CC1)C(=S)Cl, activation energy 38.8 kcal/mol
* O=C1C=C1.O=C1SC1Cl, activation energy 48.4 kcal/mol
* O=C1C=C1.O=CC(=S)Cl, activation energy 49.6 kcal/mol


CCCC(CC)PC
* C=P.CCCCCC, activation energy 97.6 kcal/mol